[1,3] shift of a group, calculated barrier and reaction energy (electronic energies, gas phase; closed-shell steps only; from a machine-learned potential)

(barrier, reaction energy; kJ/mol)
- [SiH3]CC(Br)(SP)SP → [SiH3]CC([S-])(Br)[S+](P)P: 166 ± 2, 132 ± 2
- CSC(Br)=C=S → CC(=S)C(=S)Br: 297 ± 9, -39 ± 2
- CC(C)(F)[C@@]1(C)C(=S)[C@H]1O → C/C(=C1\SC1O)C(C)(C)F: 71 ± 3, -62 ± 3
- C=C(OC)C(F)CCl → CCC(=O)C(F)CCl: 331 ± 9, -88 ± 2
- C=C(Cl)OC1=CC1Cl → O=C(Cl)CC1=CC1Cl: 235 ± 2, -137 ± 2
- CC1=C(N)N(C)NC1N → C/N=C(/N)[C@@]1(C)N[C@H]1N: 262 ± 9, -23 ± 3